Isomers, calculated energies in kcal/mol (gas phase, no zero-point energy; best shapes found; ±0.6 kcal/mol)

CC1(C)[SiH2]OCC1=O < COC1=C(C)[SiH2]OC1 < CO/C(C)=C(\C)[SiH]=O < C=C(OC)C1(C)O[SiH2]1 < CO/C(C=O)=C(\C)[SiH3] < C[OH+]C1=C(C)[SiH2]O[CH-]1
0.0, 17.1, 24.6, 49.5, 53.9, 107.2

CC1=NCC(F)C(Cl)=C1 < C=C1C=C(Cl)C(F)CN1 < CC1=CC(Cl)=C(F)CN1 < C=C1NC[C@]2(F)[C@H](Cl)[C@H]12 < C=NC(=C)C/C(Cl)=C\F < F[C@@H]1CNC2=C[C@@]1(Cl)C2
0.0, 4.2, 4.5, 21.1, 30.0, 63.4